Computed reactions, easiest found (electronic energies, gas phase; products apart; closed-shell steps only)

From CC/C=C(\C)C(C)O
1. C/C=C(\C)C(O)CC; activation energy 2.88 ± 0.02 eV   reaction energy 0.03 ± 0.01 eV  ([1,3] shift of a group)
2. C=C/C(C)=C/CC.O; activation energy 3.18 ± 0.01 eV   reaction energy 0.49 ± 0.01 eV  (loss of water)
3. C.C=CC(=C)C(C)O; activation energy 3.53 ± 0.09 eV   reaction energy 0.89 ± 0.01 eV  (loss of methane)
4. C/C=C/C(C)=C/C.O; activation energy 3.56 ± 0.02 eV   reaction energy 0.38 ± 0.01 eV  (loss of water)
5. C/C=C\CC.CC=O; activation energy 3.70 ± 0.01 eV   reaction energy 0.70 ± 0.01 eV  (loss of acetaldehyde)
6. C.CC/C=C(\C)C=O; activation energy 3.83 ± 0.01 eV   reaction energy 0.29 ± 0.01 eV  (loss of methane)